Calculated relative energies of isomers, kcal/mol (gas phase, electronic energies; best shapes found; ±0.6 kcal/mol)

isomer,energy
CC(Br)C(=S)CCF,0
C[C@]1(Br)S[C@H]1CCF,1
C/C(Br)=C(\S)CCF,2

---

isomer,energy
C1PC[C@H]2N[C@@H]1NS2,0
CPCC1NC=NS1,3
C1P[C@H]2CN[C@@H]1NS2,6
NSC1CPCC=N1,10
NC1CPCC=NS1,11
SNC1CPCC=N1,11
SNC1CPC=CN1,12

---

isomer,energy
C=C=C/C=C1\SCC1F,0
C=C=CCC1=C(F)CS1,8
C=C(F)C(=S)C1C=C1C,16
CC1=CC1C1=C(F)CS1,22

---

isomer,energy
CN/C(C)=C(/COC)C(C)=O,0
COC/C(C(C)=N)=C(/C)OC,24
COCC1=C(C)NC1(C)OC,36
COC[C@]12[C@H](C)N1[C@@]2(C)OC,51